Isomers by computed energy, kcal/mol (gas phase, electronic energies; best shapes found; ±0.7 kcal/mol)

C=CC(N)P(C)OC  0.0
COP(C)[C@H]1N[C@@H]1C  6.3
C=[C-]C([NH3+])P(C)OC  68.0

---

C=C1[C@H](C#N)OCC[C@H]1C(F)(F)F  0.0
N#CC1CC/C(=C\C(F)(F)F)CO1  0.4
C=CC(C#N)OC/C=C/C(F)(F)F  24.2